Calculated reactions, lowest barriers found (electronic energies, gas phase; products in contact; ±3 kJ/mol)

**COC([O-])(CSC)SC**
* COCC([O-])(SC)SC, activation energy 157 kJ/mol, energy change +31 kJ/mol
* CSCC1(O)CO1.C[S-], activation energy 363 kJ/mol, energy change +109 kJ/mol